Lowest calculated barriers found (gas phase, no zero-point energy; products apart)

reaction, reaction energy, barrier (kcal/mol)
CN/N=C(/N)C(C)F>>C/C=C(N)\N=N\C.F,13.5 ± 0.6,42.3 ± 0.6
CN/N=C(/N)C(C)F>>CNNC(=N)C(C)F,0.8 ± 0.6,47.0 ± 0.6
CN/N=C(/N)C(C)F>>C.C/C(F)=C(\N)N=N,28.2 ± 0.6,83.2 ± 2.1